Computed reactions and their energies (electronic energies, gas phase; relative to separate molecules; products apart, ions in contact; closed-shell steps only)

C=C/[CH:3]=C\[SH:4].CC[C:1]1=[CH:2]C1S>>C=C[C@@H:3](C=[S:4])[C@@:1]1(CC)[C@H](S)[CH2:2]1
broken S4-H5; formed C1-C3, C2-H5
energy change -167 ± 3 kJ/mol

CC[C:1]1=[CH:2]C1S.S/[CH:4]=C\C=[CH2:3]>>CC[C@@:1]12[C@@H](S)[C@@H:2]1[C@H:4](S)C=C[CH2:3]2
formed C1-C3, C2-C4
energy change -273 ± 3 kJ/mol

C=C/[CH:3]=C\[SH:4].CC[C:1]1=[CH:2]C1S>>C=C[C@H:3](C=[S:4])[C@H:2]1[C@H](S)[C@@H:1]1CC
broken S4-H5; formed C1-H5, C2-C3
energy change -176 ± 3 kJ/mol

CCC1=CC1[SH:1].S/[CH:3]=C\C=[CH2:2]>>CCC1=C[C@@H]1[S:1][C@@H:3](S)/C=C\[CH3:2]
broken S1-H4; formed S1-C3, H4-C2
energy change -79 ± 3 kJ/mol

C=NC/C(C)=[N:1]\SS[SH:2]>>C=NC/C(C)=[NH+:1]\SS[S-:2]
broken S2-H3; formed N1-H3
energy change +71 ± 3 kJ/mol

C/C([CH2:3][N:2]=[CH2:1])=[N:4]/SSS>>CC(=[CH2:3])[NH:4]SSS.[CH:1]#[N:2]
broken C1-H5, N2-C3; formed N4-H5
energy change +11 ± 3 kJ/mol

C=NC/C([CH3:1])=[N:2]\SSS>>C=NCC(=[CH2:1])[NH:2]SSS
broken C1-H3; formed N2-H3
energy change +6 ± 3 kJ/mol

CC(C)([C:2](F)=[CH2:1])[SH:3]>>CC1(C)[C:2](F)([CH3:1])[S:3]1
broken S3-H4; formed C1-H4, C2-S3
energy change -25 ± 2 kJ/mol

C[C:3](C)([C:2](F)=[CH2:1])[SH:4]>>C[C:3]1(C)[CH2:1][C:2]1(F)[SH:4]
broken C3-S4; formed C1-C3, C2-S4
energy change +37 ± 2 kJ/mol

CC(C)(S)[C:2](=[CH2:1])[F:3]>>CC(C)(S)[C:2]#[CH:1].[FH:3]
broken C1-H4, C2-F3; formed F3-H4
energy change +118 ± 2 kJ/mol

CC(S)([C:2](F)=[CH2:1])[CH3:3]>>C[C@@]1(S)[C@:2](F)([CH3:1])[CH2:3]1
broken C3-H4; formed C1-H4, C2-C3
energy change +30 ± 2 kJ/mol

C[C:3](S)([C:2](F)=[CH2:1])[CH3:4]>>C[C@:3]1(S)[CH2:1][C@:2]1(F)[CH3:4]
broken C3-C4; formed C1-C3, C2-C4
energy change +39 ± 2 kJ/mol

C=[C:1](F)[C:2](C)(C)[SH:3]>>C=[CH:1]F.C[C:2](C)=[S:3]
broken C1-C2, S3-H4; formed C1-H4
energy change +94 ± 2 kJ/mol

C=C([CH:2]=[CH2:1])/[C:3](=N\[CH3:4])NC>>C=C1[C@@H:2]([CH3:1])[C@:3]1(N=[CH2:4])NC
broken C4-H5; formed C1-H5, C2-C3
energy change +132 ± 3 kJ/mol

CC[C@@]1(C[C@@H:1]([CH3:2])[F:3])C=NCN1>>CCC1(C[CH:1]=[CH2:2])C=NCN1.[FH:3]
broken C1-F3, C2-H4; formed F3-H4
energy change +66 ± 3 kJ/mol

CC[C@@:1]1([CH2:2][C@@H](C)F)C=N[CH2:3]N1>>CC(F)[CH3:2].CC[c:1]1cn[cH:3][nH]1
broken C1-C2, C3-H4; formed C2-H4
energy change -32 ± 3 kJ/mol

C[C@@H](F)C[C@:2]1([CH2:1]C)C=N[CH2:3]N1>>CC(F)C[c:2]1cn[cH:3][nH]1.C[CH3:1]
broken C1-C2, C3-H4; formed C1-H4
energy change -39 ± 3 kJ/mol

CC[C@@]1(C[C@@H](C)F)C=N[CH2:1][NH:2]1>>CC[C@](/C=N\[CH:1])(C[C@@H](C)F)[NH2:2]
broken C1-N2, C1-H3; formed N2-H3
energy change +185 ± 3 kJ/mol

CC[C@:1]1([CH2:2][C@@H](C)F)NCN=[CH:3]1>>CC(F)[CH3:2].CC[C:1]1=[C:3]=NCN1
broken C1-C2, C3-H4; formed C2-H4
energy change +280 ± 3 kJ/mol

CC[C@]1(C[C@H](C)F)C=[N:1][CH2:2][NH:3]1>>CC[C@@](C=[NH:1])(C[C@H](C)F)[N:3]=[CH2:2]
broken N1-C2, N3-H4; formed N1-H4
energy change +70 ± 3 kJ/mol

SCO[CH:1]1[CH2:2][NH:3][O:4]1>>SCO[CH:1]=[O:4].[CH2:2]=[NH:3]
broken C1-C2, N3-O4
energy change -185 ± 2 kJ/mol

C1NOC1[O:3][CH2:2][SH:1]>>C1NOC1[OH:3].[S:1]=[CH2:2]
broken S1-H4, C2-O3; formed O3-H4
energy change +69 ± 2 kJ/mol

CC(P)C(N[NH2:2])=[C:1]=O>>CC(P)/C([NH+]=[NH:2])=[CH:1]\[O-]
broken N2-H3; formed C1-H3
energy change -23 ± 2 kJ/mol

CC(P)C(=[C:1]=O)[NH:2]N>>CC(P)/C([CH:1]=O)=[N:2]\N
broken N2-H3; formed C1-H3
energy change -93 ± 2 kJ/mol

C[CH:1]([PH2:2])[C:3](=C=[O:4])NN>>C[CH:1]=[PH:2].NN[C:3]#C[OH:4]
broken C1-C3, P2-H5; formed O4-H5
energy change +221 ± 2 kJ/mol

CO/C(=[O+]/C)[O:1][CH2:2]OC>>COC(OC)=[O:1].C[O+]=[CH2:2]
broken O1-C2
energy change +60 ± 2 kJ/mol

C/[O+]=C(\OC[O:3]C)[O:2][CH3:1]>>COC(OC[O+:3](C)[CH3:1])=[O:2]
broken C1-O2; formed C1-O3
energy change +39 ± 2 kJ/mol

CO/[C:1](OCO[CH3:3])=[O+:2]/C>>CO[C:1]1=[O+]CO[CH2:3]1.C[OH:2]
broken C1-O2, C3-H4; formed C1-C3, O2-H4
energy change +41 ± 2 kJ/mol